[1,5] shift of a group, calculated (gas phase, electronic energies; closed-shell steps only; machine-learned potential)

(barrier, reaction energy; kcal/mol)
- C=C/C(C)=C(/O)C(=O)Br → C/C(=C/CBr)C(O)=C=O: 38.0 ± 0.7, 19.7 ± 0.6
- C=C(O)/N=C(/C)OC → CC/C(O)=N\C(C)=O: 48.7 ± 0.6, -34.2 ± 0.6
- C=C=C=C(C)C(Cl)CO → C/C(C#CCCl)=C/CO: 49.7 ± 0.6, -5.2 ± 0.6
- C=CC1C=NC(C)=C1O → C=CC1C=C(O)C(C)=N1: 31.9 ± 0.7, -5.3 ± 0.6
- C#C/C(C#N)=C/CN → C=CC(=C=CN)C#N: 84.0 ± 0.6, -6.0 ± 0.6
- CP1C/C1=N\C(O)=S → C=C1N=C(O)SP1C: 28.2 ± 2.1, -40.3 ± 0.6